Computed reactions and their energies (gas phase, no zero-point energy; reactants and products apart; closed-shell steps only; machine-learned potential, ±0.7 kcal/mol)

**C=C=COC(C)N(C)CC**
1. C#CC.CCN(C)C(C)=O; ΔE -16 kcal/mol
2. C=C.C=C=COC(C)NC; ΔE 22 kcal/mol

**CCCO/C(CCl)=C(\C)F**
1. C=CC.CC(F)C(=O)CCl; ΔE 6 kcal/mol
2. C=C(F)C(=C)OCCC.Cl; ΔE 12 kcal/mol
3. C=C=C(CCl)OCCC.F; ΔE 25 kcal/mol
4. CC(F)=C=CCl.CCCO; ΔE 34 kcal/mol

**C1=C2NOC2=CS1.C[C@@H]1C=N[C@H]1Cl**
1. C[C@@H]1[C@H]2[C@H]3S[C@H](C4=C3NO4)N2[C@H]1Cl; ΔE -10 kcal/mol

**C/C=C1/NCS1.CCNC1=CC1**
1. [CH2-][S+]1/C(=C\C)NC2(NCC)CC12; ΔE -10 kcal/mol

**CCCC#CCF**
1. C=C.C=C=CCF; ΔE 27 kcal/mol
2. C=C=C=CCC.F; ΔE 17 kcal/mol
3. CCCC1=C(F)C1; ΔE 22 kcal/mol

**CC1=C(CF)C(C)CN1C**
1. C=C1C(=C)N(C)CC1C.F; ΔE 10 kcal/mol
2. C=C(C)C(CF)/C(C)=N/C; ΔE 11 kcal/mol